Isomers, calculated energies in kcal/mol (electronic energies, gas phase; best shapes found; ±0.7 kcal/mol)

| isomer | energy |
|---|---|
| O=CC(=S)C(=O)F | 0.0 |
| O=C(F)C(=O)C=S | 1.0 |
| O=C(F)[C@@]12O[C@H]1S2 | 47.5 |

---

| isomer | energy |
|---|---|
| C[C@@H]1CO[C@](C)(C#N)ON1 | 0.0 |
| C[C@@]12OC[C@@H](CC1=N)NO2 | 3.0 |
| C=C(N)C1(C)OCC=NO1 | 7.6 |
| C=C1OCC(NO)CC1=N | 14.8 |

---

| isomer | energy |
|---|---|
| C[C@@]1(C#CON)[SiH2][C@H]1S | 0.0 |
| CC1([SiH3])C(S)=C1[C]ON | 30.5 |
| C/C([SiH3])=C(\[C]S)[C]ON | 43.3 |

---

| isomer | energy |
|---|---|
| CCC1(CCCl)CCCCO1 | 0.0 |
| CCC(CCCl)CCCC=O | 5.0 |
| C=CCCC(O)(CC)CCCl | 12.9 |
| CC/C(=C\CCCO)CCCl | 14.4 |
| CCCCO/C(=C\CCl)CC | 18.4 |